Reactions found by calculation (gas phase, no zero-point energy; reactants and products apart; ±0.8 kcal/mol)

C=C1N2CC[CH:4]2[O:3][CH2:2][O:1]1>>C=C([N+]1=[CH:4]CC1)[O-:1].[CH2:2]=[O:3]
broken O1-C2, O3-C4
barrier 38 kcal/mol, energy change 45 kcal/mol

C=C1OCO[CH:1]2[CH2:2][CH2:3][N:4]12>>C=C1OCO[CH:1]=[N:4]1.[CH2:2]=[CH2:3]
broken C1-C2, C3-N4
barrier 65 kcal/mol, energy change 6 kcal/mol


C1N[C:4](=[O:3])OO1.CNS[NH:2]C=[CH2:1]>>CNS/[N:2]=C/[CH2:1][C:4]1([OH:3])NCOO1
broken N2-H5; formed C1-C4, H5-O3
barrier 27 kcal/mol, energy change -4 kcal/mol

C1OOC(=[O:3])[NH:4]1.CNSN[CH:2]=[CH2:1]>>CNSN[CH2:2][CH2:1][O:3]C1=[N:4]COO1
broken N4-H5; formed C1-O3, C2-H5
barrier 44 kcal/mol, energy change 3 kcal/mol